[1,2] hydrogen shift, calculated barrier and reaction energy (electronic energies, gas phase; closed-shell steps only)

barrier, reaction energy in kJ/mol
CC(C)/C(S)=C\S>>CC(C)C(=[SH+])C[S-]  184 ± 2  180 ± 9
C=NC(=O)C#CNN>>C=NC([O-])=C=CN=[NH2+]  272 ± 2  109 ± 2
C[C@@H]1N=N[C@](C)(CC=O)O1>>CC1=[NH+][N-]C(C)(CC=O)O1  254 ± 3  94 ± 3
CNOC1(F)NC=NO1>>CNOC1(F)N[C]NO1  266 ± 3  112 ± 3
Cn1[c-][n+](C)cc1>>CN1[C][NH+](C)[C-]=C1  376 ± 2  303 ± 2
COC1=CSCC(C)=C1>>COC1=CC(C)C=[S+][CH-]1  303 ± 9  124 ± 3
CCC1=NPSC(C)C1>>CC[C-]1CC(C)SP=[NH+]1  211 ± 3  62 ± 3
NC(O)C1=CNO1>>N[C@@H](O)[C@@H]1[C]NO1  251 ± 2  106 ± 2
CN1CCC(Cl)C1>>C[NH+]1[CH-]CC(Cl)C1  331 ± 2  241 ± 2
C=C(C=N)CC(=N)/C(N)=N\S>>C=C(C=N)CC(=N)/C(N)=[NH+]\[S-]  210 ± 3  22 ± 3
ClCc1cccc(C2CO2)c1>>ClCc1cccc(C2[CH-][OH+]2)c1  311 ± 3  277 ± 3
CC1=CNN=CCC1(C)C>>CC1=CNN[C]CC1(C)C  335 ± 3  181 ± 3